[4+2] cycloaddition, calculated (gas phase, no zero-point energy; relative to the pair in contact; closed-shell steps only)

barrier in kJ/mol
C#COc1ccccc1.O=[N+]=O → C#CO[C@]12C=C[C@H](C=C1)O[N+]2=O: 66 ± 4
C#Cc1ccc(C(F)(F)F)cc1.CC#[O+] → C#CC1=C[C@@H]2C(C(F)(F)F)=C[C@H]1[O+]=C2C: 86 ± 4
C#Cc1ccc(C#N)cc1.CC#[O+] → C#CC1=C[C@@H]2[O+]=C(C)[C@H]1C=C2C#N: 90 ± 4
C#Cc1ccc(F)cc1.C=[NH2+] → C#C[C@]12C=C[C@](F)(C=C1)[NH2+]C2: 90 ± 3
C#Cc1ccc(C(F)(F)F)cc1.CC#[O+] → C#C[C@]12C=C[C@](C(F)(F)F)(C=C1)C(C)=[O+]2: 91 ± 5
C#Cc1ccc(F)cc1.C=[NH2+] → C#C[C@]12C=C[C@](F)(C=C1)C[NH2+]2: 94 ± 3
C#CC#CC.C=[NH2+] → CC1=C=C=C[NH2+]C1: 96 ± 2
C#Cc1ccccc1.CC#[O+] → C#C[C@]12C=C[C@H](C=C1)[O+]=C2C: 99 ± 2
C#CC(C)=O.O=[N+]=O → CC1=C=CO[N+](=O)O1: 215 ± 2
C#CC=O.O=[N+]=O → O=[N+]1OC=C=CO1: 231 ± 2